Computed reactions, easiest found (gas phase, electronic energies; products apart; machine-learned potential)

reaction, barrier, reaction energy (kcal/mol)
CS[C@H]1C[C@@H]1C=O -> CS/C=C/C=C\O | 51.3 ± 0.5 | +0.2 ± 0.5
CS[C@H]1C[C@@H]1C=O -> CSC(C)C=C=O | 63.2 ± 2.1 | -4.8 ± 0.5
CS[C@H]1C[C@@H]1C=O -> C=C(/C=C\O)SC | 63.3 ± 0.6 | -2.4 ± 0.5
CS[C@H]1C[C@@H]1C=O -> CSC1C/C1=C/O | 75.2 ± 0.5 | +20.8 ± 0.5
CS[C@H]1C[C@@H]1C=O -> CSC1C/C1=C\O | 75.6 ± 0.5 | +20.9 ± 0.5
O=[N+]([O-])[C@H]1C[C@@H]1c1ccc(F)cc1 -> [O-][N+]1=CCC(c2ccc(F)cc2)O1 | 52.8 ± 2.2 | -1.3 ± 0.9
O=[N+]([O-])[C@H]1C[C@@H]1c1ccc(F)cc1 -> O=NOC/C=C/c1ccc(F)cc1 | 57.1 ± 0.9 | -4.2 ± 0.9
O=[N+]([O-])[C@H]1C[C@@H]1c1ccc(F)cc1 -> [O-][N+]1=CC(c2ccc(F)cc2)CO1 | 63.4 ± 0.9 | +0.4 ± 0.9
O=[N+]([O-])[C@H]1C[C@@H]1c1ccc(F)cc1 -> Fc1ccc(C2C=C2)cc1.O=NO | 68.7 ± 0.9 | +44.1 ± 0.9
O=[N+]([O-])[C@H]1C[C@@H]1c1ccc(F)cc1 -> O=NO[C@H]1C[C@@H]1c1ccc(F)cc1 | 73.8 ± 0.9 | +4.8 ± 0.9